Calculated relative energies of isomers, kcal/mol (electronic energies, gas phase; best shapes found; from a machine-learned potential)

isomer,energy
CO[C@H]1C=C[C@@H](C(=O)O)C=C1,0.0
COC1=C[C@@H]2[C@H](C1)[C@@H]2C(=O)O,5.9 ± 0.4
CO[C@@H]1[C@@H]2C=C(C(=O)O)C[C@@H]21,6.5 ± 0.4

isomer,energy
C=CC/N=C(/CF)CC#N,0.0
C=CCN/C(=C/F)CC#N,2.1 ± 0.7
CC1CN1/C(=C\C#N)CF,6.4 ± 0.7
CC1CN=C(CF)C=C=N1,21.8 ± 0.7

isomer,energy
CS(=O)C1C=CC(Br)C=C1,0.0
C[S+](O)[C-]1C=CC(Br)C=C1,17.2 ± 0.7
[CH2-][S+](O)C1C=CC(Br)C=C1,29.6 ± 0.7

isomer,energy
C[C@H]1[C@H]2C=CC=C[C@@H]12,0.0
C=CC1C=CCC=C1,1.7 ± 0.3
C1=CC2(C=CC1)CC2,3.6 ± 0.3
C=CC1=C[C@@H]2C[C@@H]2C1,6.8 ± 0.3
C[C@H]1[C@H]2C=C[C@@H]1C=C2,8.2 ± 0.3
C1=C[C@@H]2[C@@H]3C[C@H](C1)[C@H]23,13.3 ± 0.3

isomer,energy
O=C=C/C(Br)=C/F,0.0
O=C1CC(Br)=C1F,0.2 ± 0.5
C=C(Br)C(F)=C=O,10.4 ± 0.5
O=C1C/C1=C(/F)Br,29.5 ± 0.5
OC1=CC(Br)=C1F,51.1 ± 0.5

isomer,energy
NC(=O)[C@@H]1C=C[C@H]2COC[C@@H]1C2,0.0
COC[C@@H]1C=C[C@@H]2C[C@H]1NC2=O,10.4 ± 0.8
COC[C@H]1C=C[C@H](C(N)=O)C=C1,19.6 ± 0.8
COCC1=C[C@@H]2[C@H](C1)[C@H]2C(N)=O,26.2 ± 0.8
COC[C@@H]1[C@H]2C=C(C(N)=O)C[C@H]21,28.3 ± 0.8

isomer,energy
CS[C@@H]1CN=C(C=C=O)[C@@H]1N,0.0
C=C(N)/C(C=C=O)=N\CSC,16.3 ± 0.8
C=N/C(C=C=O)=C(/N)CSC,17.6 ± 0.8
C/N=C(C=C=O)\C(N)=C/SC,17.9 ± 0.8
C=N/C(=C/C=O)C(=N)CSC,20.7 ± 0.8

isomer,energy
C=CC1NC(C)(C)SC=C1F,0.0
CC1(C)N[C@@H]2[C@@H]3C[C@H](S1)[C@]23F,13.1 ± 0.8
C=C[C@@H](N=C(C)C)[C@@H](F)C=S,14.5 ± 0.8
C=C[C@@H](N=C(C)C)[C@H](F)C=S,15.1 ± 0.8
C=CC(N=C(C)C)/C(F)=C\S,15.6 ± 0.8
C=[C-]C1[NH2+]C(C)(C)SC=C1F,72.9 ± 0.8

isomer,energy
CP(C)[C@H]1C=C[C@@H](CC=O)C=C1,0.0
CP(C)C1C=CC(=CCO)C=C1,2.6 ± 0.8
CP(C)[C@H]1C=C[C@@H]([C@@H]2CO2)C=C1,21.7 ± 0.8
CP(C)[C@H]1[C@H]2C=C([C@@H]3CO3)C[C@H]21,33.4 ± 0.8
CP(C)[C@@H]1C=C[C@H]2[C@H]3[C@@H]1[C@]32CO,35.0 ± 0.8

isomer,energy
CC#C[C@@H]1C=CC=C[C@@H]1ON=O,0.0
CC#C[C@H]1C=C[C@@H]([N+](=O)[O-])C=C1,0.2 ± 0.8
CC#CC1C=CC(=[N+]([O-])O)C=C1,1.3 ± 0.8